Calculated reaction energies (gas phase, electronic energies; products apart; closed-shell steps only; from a machine-learned potential, ±3 kJ/mol)

{
 "reactant": "C[C@@]1(F)CC[C@@H]1/C=C\\NO",
 "reactions_kj_mol": [
  {
   "product": "CC1(F)CC/C1=C/C=N.O",
   "reaction_energy": -115,
   "type": "loss of water"
  },
  {
   "product": "C[C@@]1(F)CC[C@@H]1[C@@H](O)C=N",
   "reaction_energy": -163,
   "type": "[1,3] shift of a group"
  },
  {
   "product": "CC(F)CC/C=C/C=N/O",
   "reaction_energy": -76
  },
  {
   "product": "CCC(C)(F)/C=C/C=N/O",
   "reaction_energy": -81
  },
  {
   "product": "C=C(F)CC/C=C/CNO",
   "reaction_energy": 6
  },
  {
   "product": "CC(F)CC/C=C/C=N\\O",
   "reaction_energy": -71
  },
  {
   "product": "CC(F)(/C=C/C=N)CCO",
   "reaction_energy": -172
  }
 ]
}

{
 "reactant": "CN[C@@H]1C=C=C(C)[C@H](O)N1",
 "reactions_kj_mol": [
  {
   "product": "CC#C/C=C/NC.N=CO",
   "reaction_energy": -37,
   "type": "retro-[4+2] cycloaddition"
  },
  {
   "product": "C#C/C(C)=C/O.CNC=N",
   "reaction_energy": -10,
   "type": "retro-[4+2] cycloaddition"
  },
  {
   "product": "CNC(N)C=C=C(C)C=O",
   "reaction_energy": -99
  },
  {
   "product": "CNC1C=C=C(C)C=N1.O",
   "reaction_energy": 51,
   "type": "loss of water"
  },
  {
   "product": "C[NH2+][C@@H]1C#C[C-](C)[C@H](O)N1",
   "reaction_energy": 255,
   "type": "[1,3] hydrogen shift"
  }
 ]
}

{
 "reactant": "CS(=O)(=O)CSSCc1ccco1",
 "reactions_kj_mol": [
  {
   "product": "CS1(=O)=CSSCC2(CC=CO2)O1",
   "reaction_energy": 182
  },
  {
   "product": "C=S(=O)(O)CSSCc1ccco1",
   "reaction_energy": 200,
   "type": "[1,3] hydrogen shift"
  },
  {
   "product": "CS(=O)(=O)[C@@H]1SSC[C@H]2C=C[C@H]1O2",
   "reaction_energy": 210
  },
  {
   "product": "C=C=CC(=O)CSSCS(C)(=O)=O",
   "reaction_energy": 123
  },
  {
   "product": "CCS(=O)(=O)SSCc1ccco1",
   "reaction_energy": -13
  }
 ]
}

{
 "reactant": "C=C=C(CS)NCC=O",
 "reactions_kj_mol": [
  {
   "product": "C=CC1(NCC=O)CS1",
   "reaction_energy": -49
  },
  {
   "product": "C=S.CC#CNCC=O",
   "reaction_energy": 130
  },
  {
   "product": "C#CC1(CS)NCCO1",
   "reaction_energy": 11
  },
  {
   "product": "C=C=C(CS)N/C=C/O",
   "reaction_energy": 48,
   "type": "[1,3] hydrogen shift"
  }
 ]
}

{
 "reactant": "SCSSCC1CO1",
 "reactions_kj_mol": [
  {
   "product": "C=S.SSCC1CO1",
   "reaction_energy": 112
  },
  {
   "product": "S=S(CS)CC1CO1",
   "reaction_energy": 47,
   "type": "[1,2] shift of a group"
  },
  {
   "product": "O=CCCSSCS",
   "reaction_energy": -95
  },
  {
   "product": "OC/C=C/SSCS",
   "reaction_energy": -42
  },
  {
   "product": "CC(=O)CSSCS",
   "reaction_energy": -117
  }
 ]
}

{
 "reactant": "N[C@@H](O)[C@@H](CCF)C1=CC1",
 "reactions_kj_mol": [
  {
   "product": "FCCC=C1CC1.NC=O",
   "reaction_energy": -54
  },
  {
   "product": "N.O=CC(CCF)C1=CC1",
   "reaction_energy": 48,
   "type": "loss of ammonia"
  },
  {
   "product": "N=CC(CCF)C1=CC1.O",
   "reaction_energy": 60,
   "type": "loss of water"
  }
 ]
}

{
 "reactant": "C/N=C1\\CC(C)\\C1=N/C=O",
 "reactions_kj_mol": [
  {
   "product": "C/N=C1\\CC(C)=C1/N=C\\O",
   "reaction_energy": -36,
   "type": "[1,5] hydrogen shift"
  }
 ]
}

{
 "reactant": "C=CCSSCC(C)=O",
 "reactions_kj_mol": [
  {
   "product": "CC1=CSSCC(C)O1",
   "reaction_energy": -6
  },
  {
   "product": "C=CCS.CC(=O)C=S",
   "reaction_energy": 130
  },
  {
   "product": "C=CCSS/C=C(\\C)O",
   "reaction_energy": 37,
   "type": "[1,3] hydrogen shift"
  },
  {
   "product": "C=CC=S.CC(=O)CS",
   "reaction_energy": 104
  },
  {
   "product": "C=CCSSCC(=C)O",
   "reaction_energy": 52,
   "type": "[1,3] hydrogen shift"
  }
 ]
}